Calculated start, saddle point and product (gas phase, electronic energies; ±3 kJ/mol)

C[C@H]1C=C[C@](O)(Br)[C@@H]1S → Br.C[C@H]1C=CC(=O)[C@@H]1S (loss of hydrogen bromide)

Reactant (Å):
C 1.883 0.479 -1.187
C 0.501 0.583 -0.567
C -0.606 -0.040 -1.377
C -1.492 -0.680 -0.612
C -1.103 -0.595 0.831
O -1.237 -1.731 1.596
Br -2.256 0.851 1.622
C 0.369 -0.169 0.764
S 1.118 0.591 2.208
H 2.137 -0.562 -1.390
H 1.931 1.030 -2.126
H 2.632 0.892 -0.512
H 0.262 1.640 -0.397
H -0.676 0.065 -2.451
H -2.401 -1.165 -0.933
H -2.162 -1.990 1.619
H 0.902 -1.120 0.665
H 0.373 1.703 2.194

Transition state (Å), 80 kJ/mol above it:
C 1.941 -0.037 -1.394
C 0.757 0.529 -0.613
C -0.551 0.259 -1.287
C -1.440 -0.391 -0.506
C -0.798 -0.690 0.736
O -1.172 -1.519 1.646
Br -2.950 0.842 1.794
C 0.578 -0.122 0.771
S 0.778 0.961 2.220
H 1.840 -1.117 -1.509
H 1.999 0.407 -2.386
H 2.875 0.169 -0.873
H 0.886 1.606 -0.487
H -0.748 0.569 -2.304
H -2.448 -0.682 -0.746
H -2.150 -1.436 1.732
H 1.290 -0.937 0.925
H -0.511 1.373 2.231

Product (Å), at -1 kJ/mol:
C 1.995 -0.162 -1.479
C 0.880 0.462 -0.653
C -0.489 0.280 -1.251
C -1.402 -0.173 -0.381
C -0.772 -0.372 0.932
O -1.317 -0.664 1.977
Br -4.561 -0.772 1.668
C 0.731 -0.153 0.748
S 1.541 0.713 2.104
H 1.817 -1.229 -1.621
H 2.063 0.305 -2.461
H 2.953 -0.036 -0.976
H 1.077 1.533 -0.551
H -0.689 0.519 -2.287
H -2.450 -0.351 -0.564
H -3.143 -0.768 1.923
H 1.185 -1.147 0.755
H 0.760 1.800 2.068

Changing bonds at start, saddle and product (Å; atoms numbered as listed): C5–Br7 2.01, 2.85, 3.88; O6–H16 0.96, 0.99, 1.83; Br7–H16 2.84, 2.41, 1.44


C=C(C)C1=NC(Br)N=NC1 → C=C(C)C(=C)/N=C/Br.N#N (retro-[4+2] cycloaddition)

Reactant (Å):
C 0.479 -1.749 1.516
C -0.298 -1.164 0.598
C -1.629 -1.728 0.192
C 0.165 0.082 -0.058
N 1.372 0.491 0.092
C 1.638 1.726 -0.557
Br 3.320 2.459 0.031
N 0.581 2.762 -0.330
N -0.579 2.368 -0.474
C -0.765 0.934 -0.858
H 0.174 -2.668 1.994
H 1.428 -1.311 1.790
H -2.451 -1.078 0.492
H -1.782 -2.698 0.660
H -1.693 -1.859 -0.889
H 1.720 1.609 -1.641
H -1.815 0.695 -0.744
H -0.502 0.874 -1.919

Transition state (Å), 41 kJ/mol above it:
C 0.466 -1.663 1.563
C -0.308 -1.148 0.601
C -1.667 -1.708 0.292
C 0.177 -0.008 -0.213
N 1.393 0.457 0.019
C 1.739 1.599 -0.576
Br 3.393 2.360 -0.020
N 0.430 2.793 -0.160
N -0.642 2.382 -0.353
C -0.696 0.731 -1.056
H 0.133 -2.514 2.139
H 1.436 -1.240 1.775
H -2.455 -0.984 0.500
H -1.855 -2.590 0.897
H -1.751 -1.987 -0.760
H 1.618 1.742 -1.649
H -1.741 0.465 -1.090
H -0.306 1.058 -2.015

Product (Å), at -175 kJ/mol:
C 0.447 -1.564 1.493
C -0.347 -1.160 0.494
C -1.572 -1.929 0.095
C -0.040 0.068 -0.257
N 1.112 0.774 0.175
C 1.988 1.016 -0.689
Br 3.532 2.010 -0.253
N 0.279 3.909 0.625
N -0.790 3.658 0.642
C -0.809 0.558 -1.241
H 0.220 -2.467 2.042
H 1.319 -0.996 1.783
H -2.473 -1.332 0.242
H -1.660 -2.833 0.693
H -1.535 -2.214 -0.957
H 1.967 0.699 -1.729
H -1.719 0.062 -1.538
H -0.559 1.489 -1.728

Changing bonds at start, saddle and product (Å; atoms numbered as listed): C6–N8 1.50, 1.82, 3.61; N9–C10 1.50, 1.80, 3.63


C=CN1CC(C)(C)C1C → C=CC(C)(C)C/N=C/C

Reactant (Å):
C -2.248 1.299 1.995
C -2.150 0.812 0.750
N -0.997 0.656 0.016
C -0.831 -0.261 -1.110
C 0.698 -0.181 -0.886
C 1.464 -1.484 -0.961
C 1.330 0.883 -1.767
C 0.361 0.401 0.524
C 0.445 -0.579 1.680
H -1.380 1.605 2.561
H -3.219 1.425 2.444
H -3.046 0.543 0.201
H -1.208 0.111 -2.064
H -1.235 -1.262 -0.921
H 2.498 -1.347 -0.644
H 1.017 -2.261 -0.343
H 1.480 -1.844 -1.992
H 2.351 1.088 -1.447
H 1.360 0.555 -2.807
H 0.760 1.810 -1.715
H 0.904 1.319 0.767
H 0.094 -0.131 2.606
H -0.163 -1.464 1.491
H 1.479 -0.894 1.823

Transition state (Å), 176 kJ/mol above it:
C -1.810 0.433 2.213
C -1.931 0.260 0.827
N -1.220 1.038 0.038
C -0.874 0.509 -1.289
C 0.528 -0.019 -0.945
C 0.512 -1.531 -0.782
C 1.610 0.394 -1.932
C 0.689 0.709 0.400
C 0.862 0.104 1.656
H -1.645 1.438 2.579
H -2.358 -0.227 2.871
H -2.362 -0.669 0.439
H -0.854 1.320 -2.018
H -1.562 -0.267 -1.640
H 1.470 -1.897 -0.413
H -0.264 -1.852 -0.085
H 0.313 -2.002 -1.745
H 2.593 0.070 -1.586
H 1.430 -0.054 -2.910
H 1.631 1.478 -2.054
H 0.982 1.747 0.309
H -0.410 0.126 2.166
H 1.014 -0.968 1.698
H 1.417 0.662 2.401

Product (Å), at -34 kJ/mol:
C -3.117 0.011 1.847
C -2.335 0.025 0.577
N -1.256 0.680 0.462
C -0.573 0.615 -0.813
C 0.852 0.056 -0.675
C 0.800 -1.361 -0.122
C 1.470 0.037 -2.078
C 1.666 0.985 0.185
C 2.364 0.661 1.271
H -2.618 0.614 2.599
H -4.121 0.400 1.676
H -2.733 -0.560 -0.262
H -0.507 1.632 -1.208
H -1.124 0.002 -1.542
H 1.795 -1.803 -0.093
H 0.386 -1.375 0.886
H 0.172 -1.986 -0.758
H 2.486 -0.353 -2.039
H 0.883 -0.595 -2.747
H 1.508 1.041 -2.502
H 1.679 2.019 -0.151
H -3.228 -1.010 2.213
H 2.385 -0.346 1.663
H 2.929 1.409 1.808

Bond lengths, start to saddle to product (Å; atoms in order): N3–C8 1.47, 1.97, 2.95; C9–H22 1.09, 1.37, 5.91; C1–H22 2.81, 1.43, 1.09